Calculated reactions, lowest barriers found (gas phase, no zero-point energy; reactants and products apart; from a machine-learned potential, ±0.8 kcal/mol)

reaction, barrier, reaction energy (kcal/mol)
CC(O)/C=C\O.CCC(=O)SS>>CCC(=O)O/C=C\C(C)O.SS,40,-1
CC(O)/C=C\O.CCC(=O)SS>>C[C@@H](O)C[C@H](O)[C@@H](C)C(=O)SS,55,-22